Easiest computed reactions found for C=C=CBr, by partner (gas phase, electronic energies; relative to the pair in contact; products in contact; from a machine-learned potential, ±0.5 kcal/mol)

| partner | products | barrier (kcal/mol) | reaction energy (kcal/mol) |
|---|---|---|---|
| methoxymethyl cation | [CH2+]/C(=C/Br)COC | 3 | -22 |
| borohydride | B.C#CC.[Br-] | 16 | -22 |
| methanethiolate | [CH2-]/C(=C/Br)SC | 7 | -9 |
| acetylium | CC(=[OH+])CC#CBr | 14 | -11 |
| hydronium | O.[CH2+]/C=C\Br | 9 | -16 |
| bromide | C#CCBr.[Br-] | 18 | -2 |